Easiest reactions found, calculated (gas phase, no zero-point energy; products apart; machine-learned potential, ±0.4 kcal/mol)

CC(C)C(=O)OCC=O
→ CC(C)C1(O)OC=CO1: activation energy 45.0 kcal/mol, reaction energy 13.7 kcal/mol
→ CC(C)=C1OCC(O)O1: activation energy 54.3 kcal/mol, reaction energy 17.0 kcal/mol
→ CC(C)C(=O)O/C=C/O: activation energy 71.0 kcal/mol, reaction energy 10.4 kcal/mol  ([1,3] hydrogen shift)
→ C=C=O.CC(C)C(=O)O: activation energy 76.7 kcal/mol, reaction energy 10.3 kcal/mol  (loss of ketene)
→ CC(C)C(=O)O.[C]1CO1: activation energy 79.6 kcal/mol, reaction energy 72.0 kcal/mol
→ CC(C)=C(O)OCC=O: activation energy 79.9 kcal/mol, reaction energy 28.5 kcal/mol  ([1,3] hydrogen shift)
→ CC(C)=C=O.O=CCO: activation energy 81.0 kcal/mol, reaction energy 39.1 kcal/mol
→ CC(C)[C]O.O=CC=O: activation energy 99.3 kcal/mol, reaction energy 88.9 kcal/mol
BC(C=O)CCC
→ [BH3-]C(C#[O+])CCC: activation energy 24.6 kcal/mol, reaction energy 15.8 kcal/mol  ([1,3] hydrogen shift)
CC(O)=C=C(C)OC=N
→ CC#CC(C)(O)NC=O: activation energy 27.1 kcal/mol, reaction energy -15.8 kcal/mol  ([3,3] sigmatropic shift)
→ CC#CC(C)=O.N=CO: activation energy 39.1 kcal/mol, reaction energy 3.7 kcal/mol
→ C=C(O)C#CC.N=CO: activation energy 54.5 kcal/mol, reaction energy 13.8 kcal/mol
→ C=C=C=C(C)O.NC=O: activation energy 55.4 kcal/mol, reaction energy 11.1 kcal/mol
→ Cc1ocnc1C(C)O: activation energy 70.9 kcal/mol, reaction energy -40.2 kcal/mol